Isomers by computed energy, kJ/mol (electronic energies, gas phase; best shapes found; ±3 kJ/mol)

| isomer | energy |
|---|---|
| C/C=C1\C=C(Cl)CCC1O | 0 |
| C/C=C1\C[C@]2(Cl)CC[C@H]1O2 | 11 |
| CCC1=CC(Cl)=CCC1O | 12 |
| C=CC1=C[C@H](Cl)CC[C@H]1O | 22 |
| C/C=C(C=O)\C=C(\Cl)CC | 49 |
| CC[C@]12C=C(Cl)CC[C@H]1O2 | 55 |
| C/C=C1\[C@H]2[C@@H](Cl)[C@H]2C[C@H]1O | 77 |
| CC=C=CC(Cl)CCC=O | 124 |